Calculated reaction energies (gas phase, no zero-point energy; reactants and products apart; closed-shell steps only; ±2 kJ/mol)

Reactions of C=CC=C.O=C(O)CC1=CC1

| product | reaction energy (kJ/mol) | kind |
|---|---|---|
| C=CC(C)C1(CC(=O)O)C=C1 | -92 | addition |
| OC1(CC2=CC2)CC=CCO1 | -39 | [4+2] cycloaddition |
| C=CCCO/C(O)=C\C1=CC1 | 43 | addition |


Reactions of CN(C)C.COC1=CC1

| product | reaction energy (kJ/mol) | kind |
|---|---|---|
| CN(C)CC1=CC1.CO | -29 |  |


Reactions of CC#CCNCOC

| product | reaction energy (kJ/mol) | kind |
|---|---|---|
| C=NCC#CC.CO | 64 | loss of methanol |
| CO.[CH]NCC#CC | 219 | loss of methanol |
| C=C=[C-]C[NH2+]COC | 238 | [1,5] hydrogen shift |
| C#CC.C=NCOC | 95 |  |
| C/C=C1\CN1COC | 33 |  |